Loss of hydrogen fluoride: 10 computed examples (electronic energies, gas phase; closed-shell steps only; from a machine-learned potential, ±2 kJ/mol)

(barrier; kJ/mol)
OC(F)(Cl)C(=S)C1=CC1 | F.O=C(Cl)C(=S)C1=CC1 | 195
FCC1COCO1 | C=C1COCO1.F | 290
CP(F)CSN | C=PCSN.F | 280
C[C@H](O)[C@@](C)(N)F | C/C(N)=C(\C)O.F | 191
C[C@H]1C(N)=CC[C@@H]1F | CC1C=CC=C1N.F | 256
CC[C@](O)(F)[C@@]1(N)OC1(C)C | C/C=C(\O)C1(N)OC1(C)C.F | 232
C=C(CN)C(S)CCF | C=CC(S)C(=C)CN.F | 272
C=C(Cl)C1(F)CCC1 | C=C(Cl)C1=CCC1.F | 271
CC1(F)CCP1 | CC1=CCP1.F | 253
C=C=C(F)C1CC1 | C=C=C=C1CC1.F | 324